Computed reactant, transition state and product (gas phase, no zero-point energy; from a machine-learned potential, ±0.03 eV)

C/N=N/[C@@H]1CN=NS[C@H]1C → C/N=N/[C@@H]1CS[C@H]1C.N#N (loss of nitrogen)

20
reactant, positions in Å
C -2.89 -1.35 -0.45
N -1.92 -0.27 -0.31
N -0.75 -0.67 -0.42
C 0.23 0.42 -0.32
C 0.81 0.62 -1.71
N 1.70 1.78 -1.83
N 2.49 2.08 -0.93
S 2.65 1.22 0.57
C 1.31 -0.01 0.66
C 0.82 -0.10 2.09
H -2.40 -2.32 -0.57
H -3.52 -1.13 -1.30
H -3.52 -1.34 0.44
H -0.26 1.34 0.02
H 1.38 -0.27 -2.01
H 0.01 0.76 -2.44
H 1.71 -0.97 0.33
H 0.06 -0.88 2.17
H 0.39 0.85 2.41
H 1.64 -0.36 2.76

20
transition state, 1.41 eV above the reactant
C -2.88 -1.32 -0.25
N -1.87 -0.26 -0.29
N -0.72 -0.72 -0.33
C 0.31 0.36 -0.38
C 0.72 0.41 -1.80
N 1.67 2.27 -1.94
N 2.27 2.65 -1.06
S 2.78 1.09 0.73
C 1.39 -0.06 0.63
C 0.78 -0.24 2.01
H -2.43 -2.31 -0.28
H -3.55 -1.17 -1.10
H -3.47 -1.19 0.66
H -0.17 1.30 -0.08
H 1.51 -0.24 -2.15
H -0.03 0.69 -2.53
H 1.78 -1.02 0.26
H 0.02 -1.03 2.00
H 0.32 0.69 2.34
H 1.55 -0.51 2.73

20
product, -1.84 eV relative to the reactant
C -2.94 -1.99 -0.65
N -2.03 -0.92 -0.26
N -0.84 -1.26 -0.34
C 0.08 -0.19 0.04
C 1.07 0.19 -1.07
N 1.84 5.71 -3.66
N 2.34 6.32 -2.90
S 2.40 0.43 0.17
C 1.15 -0.62 1.05
C 0.91 -0.32 2.50
H -2.42 -2.91 -0.88
H -3.50 -1.64 -1.52
H -3.66 -2.13 0.16
H -0.47 0.68 0.39
H 1.29 -0.65 -1.73
H 0.82 1.08 -1.65
H 1.41 -1.66 0.89
H 0.09 -0.93 2.88
H 0.65 0.73 2.64
H 1.79 -0.54 3.10

Changing bonds at start, saddle and product (Å; atoms numbered as listed): C5–N6 1.47, 2.09, 6.14; N7–S8 1.74, 2.43, 6.65; C5–S8 3.00, 3.33, 1.83


CCCC(=O)/C=C\CF → CCC/C(O)=C/C=C/F ([1,5] hydrogen shift)

20
reactant, positions in Å
C -0.91 2.73 1.94
C -0.02 1.85 1.08
C -0.70 0.56 0.69
C 0.14 -0.33 -0.20
O 1.26 -0.01 -0.56
C -0.47 -1.60 -0.63
C 0.15 -2.45 -1.46
C 1.50 -2.28 -2.05
F 1.76 -3.36 -2.89
H -1.21 2.21 2.86
H -0.40 3.65 2.23
H -1.82 3.01 1.41
H 0.27 2.39 0.17
H 0.91 1.63 1.60
H -1.64 0.75 0.17
H -0.97 -0.02 1.58
H -1.46 -1.84 -0.26
H -0.35 -3.37 -1.75
H 2.28 -2.24 -1.29
H 1.58 -1.37 -2.64

20
transition state, 1.47 eV above the reactant
C -0.94 2.76 1.67
C -0.00 1.68 1.15
C -0.77 0.53 0.51
C 0.11 -0.45 -0.20
O 0.97 0.03 -1.03
C -0.11 -1.83 -0.12
C 0.38 -2.63 -1.15
C 1.40 -2.20 -2.02
F 1.50 -2.91 -3.18
H -1.64 2.36 2.41
H -0.39 3.57 2.14
H -1.53 3.18 0.86
H 0.68 2.10 0.41
H 0.61 1.29 1.97
H -1.46 0.94 -0.24
H -1.38 0.01 1.25
H -0.90 -2.19 0.51
H -0.15 -3.53 -1.42
H 2.39 -1.97 -1.62
H 1.13 -0.86 -1.89

20
product, 0.36 eV relative to the reactant
C -0.64 2.60 1.94
C 0.06 1.57 1.06
C -0.94 0.68 0.33
C -0.28 -0.31 -0.56
O 0.40 0.30 -1.58
C -0.34 -1.65 -0.40
C 0.31 -2.62 -1.28
C 1.60 -2.57 -1.61
F 2.14 -3.47 -2.45
H -1.26 2.12 2.69
H 0.08 3.23 2.45
H -1.28 3.25 1.34
H 0.69 2.08 0.32
H 0.72 0.95 1.67
H -1.61 1.30 -0.27
H -1.56 0.14 1.06
H -0.96 -2.02 0.40
H -0.28 -3.44 -1.68
H 2.32 -1.86 -1.25
H 0.74 -0.38 -2.17

Bond lengths, start to saddle to product (Å; atoms in order): C8–H20 1.09, 1.38, 2.42; O5–H20 2.51, 1.24, 0.96